Lowest calculated barriers found (electronic energies, gas phase; relative to separate molecules; ±0.8 kcal/mol)

Start: C=NCN1CC1.[C-]#[N+]/C=C/N

| product | barrier (kcal/mol) | reaction energy (kcal/mol) | kind |
|---|---|---|---|
| N/C=C/N[C]C/N=C/N1CC1 | 36.1 | 0.7 | addition |
| N/C=[C-]/[N+]#CCNCN1CC1 | 43.0 | 20.5 | addition |